Isomers, calculated energies in kcal/mol (gas phase, electronic energies; best shapes found; machine-learned potential, ±0.6 kcal/mol)

| isomer | energy |
|---|---|
| COC(=O)C(C)CBr | 0.0 |
| COCC(C)C(=O)Br | 15.5 |
| CO[C@]1(Br)OC[C@@H]1C | 32.9 |
| CO/C(Br)=C(/C)CO | 35.6 |

| isomer | energy |
|---|---|
| N#CCC(N)OC(F)(F)F | 0.0 |
| N#CC(N)COC(F)(F)F | 5.2 |
| N=CC(=N)COC(F)(F)F | 18.2 |